Computed reactant, transition state and product (gas phase, no zero-point energy; machine-learned potential, ±0.6 kcal/mol)

CCC1(C(C)=[NH2+])[BH2-]C1 → BC(C)(CC)C(C)=N

22
reactant, positions in Å
B -0.079 -1.199 -1.764
C -1.071 -0.020 -1.518
C -0.235 -0.079 -0.257
C -0.837 -0.748 0.951
C -1.668 0.227 1.783
C 0.990 0.525 -0.196
C 1.867 0.433 1.021
N 1.474 1.336 -1.192
H 0.925 -1.022 -2.385
H -0.365 -2.299 -1.407
H -2.109 -0.256 -1.309
H -0.982 0.903 -2.082
H -0.065 -1.205 1.570
H -1.472 -1.565 0.606
H -2.143 -0.277 2.624
H -2.450 0.678 1.172
H -1.051 1.035 2.175
H 2.217 -0.588 1.162
H 2.733 1.084 0.922
H 1.325 0.727 1.917
H 2.473 1.426 -1.235
H 1.051 1.219 -2.097

22
transition state, 39 kcal/mol above the reactant
B -1.189 0.356 -1.652
C -0.085 -1.117 -1.397
C -0.196 0.100 -0.481
C 1.052 0.966 -0.397
C 2.237 0.272 0.266
C -0.743 -0.322 0.815
C -1.011 0.639 1.919
N -0.942 -1.591 0.888
H -0.849 1.102 -2.519
H -2.334 0.034 -1.530
H 0.764 -1.146 -2.064
H -0.990 -1.574 -1.801
H 1.312 1.265 -1.412
H 0.811 1.886 0.141
H 2.009 -0.014 1.296
H 3.109 0.924 0.292
H 2.506 -0.636 -0.272
H -0.068 0.900 2.402
H -1.437 1.553 1.512
H -1.683 0.226 2.668
H -1.330 -2.018 1.716
H -0.436 -1.940 -0.160

22
product, 5 kcal/mol relative to the reactant
B -1.292 0.399 -1.511
C -0.008 -1.183 -1.441
C -0.215 0.013 -0.467
C 1.028 0.893 -0.352
C 2.191 0.210 0.358
C -0.767 -0.419 0.864
C -0.996 0.689 1.858
N -1.047 -1.643 1.087
H -0.974 1.050 -2.457
H -2.412 0.017 -1.377
H 0.940 -1.096 -1.964
H -0.788 -1.225 -2.236
H 1.328 1.189 -1.359
H 0.771 1.817 0.168
H 1.914 -0.092 1.370
H 3.052 0.872 0.430
H 2.503 -0.690 -0.172
H -0.047 1.089 2.215
H -1.538 1.513 1.391
H -1.563 0.331 2.714
H -1.456 -1.749 2.014
H -0.116 -2.118 -0.901

Bond lengths, start to saddle to product (Å; atoms in order): B1–C2 1.56, 1.86, 2.04; N8–H22 1.01, 1.21, 2.25; C2–H22 2.52, 1.53, 1.09


C/C(=C/O)C(C)C(Cl)=C=S → C[C@H]1[C@@]2(C)[C@@H](O)C(=S)[C@@]12Cl

19
reactant, positions in Å
C 1.646 0.330 -1.426
C 0.327 0.149 -0.737
C -0.774 0.695 -1.258
O -2.004 0.589 -0.668
C 0.337 -0.638 0.555
C -0.654 -1.804 0.578
C 0.153 0.277 1.743
Cl 0.404 -0.414 3.319
C -0.157 1.553 1.698
S -0.526 3.064 1.658
H 2.081 -0.633 -1.696
H 2.356 0.833 -0.767
H 1.545 0.924 -2.333
H -0.736 1.262 -2.180
H -2.632 1.124 -1.153
H 1.342 -1.058 0.665
H -1.675 -1.443 0.514
H -0.537 -2.383 1.493
H -0.461 -2.458 -0.272

19
transition state, 19 kcal/mol above the reactant
C 1.658 0.417 -1.338
C 0.367 0.050 -0.700
C -0.753 0.865 -0.864
O -2.030 0.393 -0.743
C 0.354 -0.859 0.502
C -0.639 -2.012 0.557
C 0.107 0.289 1.443
Cl 0.350 0.145 3.137
C -0.270 1.444 0.839
S -0.584 3.026 1.042
H 1.908 -0.321 -2.102
H 2.465 0.423 -0.605
H 1.601 1.393 -1.818
H -0.643 1.734 -1.504
H -2.591 1.140 -0.506
H 1.363 -1.247 0.665
H -1.655 -1.664 0.401
H -0.574 -2.492 1.533
H -0.398 -2.755 -0.203

19
product, 0 kcal/mol relative to the reactant
C 1.877 0.016 -1.181
C 0.611 0.091 -0.395
C -0.566 0.985 -0.747
O -1.615 0.387 -1.455
C 0.231 -0.908 0.646
C -1.074 -1.649 0.775
C 0.432 0.522 1.102
Cl 1.601 0.950 2.300
C -0.732 1.342 0.736
S -1.695 2.378 1.500
H 1.746 -0.621 -2.057
H 2.676 -0.405 -0.572
H 2.185 1.004 -1.520
H -0.205 1.889 -1.251
H -2.336 1.020 -1.506
H 1.099 -1.492 0.936
H -1.926 -1.007 0.578
H -1.168 -2.058 1.780
H -1.106 -2.474 0.064

Bond lengths, start to saddle to product (Å; atoms in order): C2–C7 2.49, 2.17, 1.57; C3–C9 3.14, 1.86, 1.54


C/C=C(/C)ON(C)C → C=NC.CCC(C)=O

21
reactant, positions in Å
C -0.345 2.383 -1.354
C 0.723 1.922 -0.414
C 0.655 0.835 0.360
C 1.730 0.383 1.293
O -0.526 0.120 0.375
N -0.269 -1.306 0.387
C -1.398 -1.855 1.114
C -0.292 -1.718 -1.007
H -1.153 1.658 -1.412
H 0.060 2.536 -2.356
H -0.768 3.336 -1.031
H 1.617 2.525 -0.325
H 2.178 -0.551 0.963
H 2.503 1.146 1.354
H 1.318 0.213 2.287
H -1.357 -1.517 2.145
H -2.353 -1.553 0.670
H -1.316 -2.940 1.089
H -0.098 -2.790 -1.046
H 0.501 -1.199 -1.541
H -1.253 -1.501 -1.485

21
transition state, 26 kcal/mol above the reactant
C -0.618 1.874 -1.055
C 0.648 1.461 -0.382
C 0.673 0.778 0.845
C 1.978 0.496 1.536
O -0.371 0.229 1.282
N -0.371 -1.700 0.288
C -1.809 -1.750 0.412
C 0.092 -1.368 -0.976
H -1.463 1.342 -0.627
H -0.578 1.688 -2.128
H -0.779 2.946 -0.921
H 1.581 1.873 -0.752
H 2.231 -0.553 1.370
H 2.790 1.125 1.174
H 1.857 0.635 2.608
H -2.092 -1.575 1.445
H -2.327 -1.038 -0.238
H -2.120 -2.761 0.131
H 0.960 -1.963 -1.256
H 0.538 -0.293 -0.923
H -0.662 -1.323 -1.769

21
product, -34 kcal/mol relative to the reactant
C -0.455 1.911 -1.030
C 0.796 1.480 -0.289
C 0.518 0.965 1.105
C 1.666 0.295 1.811
O -0.573 1.078 1.622
N -0.270 -1.735 -0.316
C -1.580 -1.854 0.301
C -0.214 -1.882 -1.572
H -1.139 1.072 -1.142
H -0.207 2.289 -2.020
H -0.981 2.688 -0.481
H 1.500 2.311 -0.186
H 1.763 -0.710 1.399
H 2.601 0.826 1.633
H 1.463 0.231 2.875
H -1.783 -0.945 0.864
H -2.376 -2.024 -0.431
H -1.558 -2.682 1.008
H 0.746 -1.802 -2.072
H 1.336 0.699 -0.829
H -1.094 -2.088 -2.186

Bond lengths, start to saddle to product (Å; atoms in order): O5–N6 1.45, 2.17, 3.43; C8–H20 1.09, 1.16, 3.10; C2–H20 3.32, 1.84, 1.09